Isomers, calculated energies in kcal/mol (gas phase, no zero-point energy; best shapes found; ±0.6 kcal/mol)

O=CC1NC=CN=C1Cl < O=C1[C@@H]2NC[C@H]1N=C2Cl < C=N[C@H]1C(=O)C=N[C@@H]1Cl < O=C1[C@@H]2N3C[C@H]1N[C@]23Cl < O[C@@]12[C@H]3CN1[C@@H]2C(Cl)=N3
0, 1, 5, 11, 31

NC1(N)NC(=O)C(=S)S1 < N=C(N)SC(=S)C(N)=O < N=C([NH3+])NC(=O)C(=S)[S-] < NC1([NH3+])N=C([O-])C(=S)S1
0, 7, 29, 31

C=C/C(=N/C)SC#N < CN1[C@@H]2C[C@@]21SC#N < C/N=C/C[C]SC#N
0, 46, 49

CC(C)(O)C(=C=CN)C#N < CC1(O)CC(=N)C1=C=CN < CC(C)(O)C(=C=N)C#CN < CC1(C)OC1(C#CN)C=N < CC1(C)OC([C]N)C1=C=N
0, 21, 26, 31, 50